Loss of hydrogen bromide, calculated reaction energy and barrier (gas phase, no zero-point energy; products apart; closed-shell steps only; from a machine-learned potential)

(reaction energy, barrier; kcal/mol)
CC1(Br)[SiH2]CC(F)=C1N | Br.CC1=C(N)C(F)=C[SiH2]1 | +16.6 ± 0.7 | 26.9 ± 0.6
S=C=CC(=S)Br | Br.S=C=C=C=S | +8.2 ± 0.5 | 37.0 ± 0.4
CC(C)C(O)(Br)CF | Br.CC(C)=C(O)CF | +20.6 ± 0.6 | 39.9 ± 0.6
C=C(C[C@](C)(Br)[C@@H](C)O)N=S | Br.C=C(CC(=C)C(C)O)N=S | +26.9 ± 2.1 | 45.9 ± 2.1
C=C(CN)C(O)OBr | Br.C=C(CN)OC=O | -23.4 ± 0.6 | 46.5 ± 2.1
CC(=S)CC(C)(F)Br | Br.CC(=S)/C=C(/C)F | +15.5 ± 0.6 | 48.0 ± 0.6
CCC(Br)CC(C)C | Br.CC/C=C/C(C)C | +22.3 ± 0.6 | 51.0 ± 0.6
C/N=C/C(=O)Br | Br.CN=C=C=O | +52.1 ± 0.4 | 51.6 ± 0.4
C/N=C/C(=O)Br | Br.C=NC=C=O | +29.5 ± 0.5 | 54.6 ± 0.5
BS[C@](Cl)(C(=O)N=O)[C@@H](C)Br | BSC(Cl)(C=C)C(=O)N=O.Br | +22.7 ± 2.1 | 60.4 ± 2.1
S[C@H]1C[C@H]1Br | Br.SC1C=C1 | +42.2 ± 0.4 | 78.8 ± 0.4
S[C@H]1C[C@H]1Br | Br.S=C1CC1 | +24.0 ± 0.5 | 82.4 ± 0.5